Addition, calculated barrier (gas phase, electronic energies; relative to separate molecules; closed-shell steps only; from a machine-learned potential, ±0.018 eV)

barrier in eV
- C#CO.C=COC → COC(C)C=C=O: 0.50
- C#CC(C)=O.C=P → C=P/C=C/C(C)=O: 1.05
- BC.C#CC=C → CBC=C=CC: 1.27
- Br.C#CC=C → CC=C=CBr: 1.41
- C#CS.c1ccncc1 → S=C=CC1C=CC=NC1: 1.57
- C#Cc1ccccc1.CO → C#CC1=CC=CC(OC)C1: 2.98